[1,5] hydrogen shift: 6 computed examples (gas phase, no zero-point energy; closed-shell steps only; machine-learned potential, ±2 kJ/mol)

barrier, reaction energy in kJ/mol
C#CC(=N\NCN)/C(C)=C/O>>C=C=C(/N=N/CN)/C(C)=C/O  170  34
CO[C@@H]1C=C(NCS)[C@@H]1S>>CO[C@@H]1C/C(=[NH+]\C[S-])[C@@H]1S  129  91
C/C=C1\C=NB[SiH2]1>>C=CC1=CNB[SiH2]1  338  -100
BC/C(=N\C)C1CCC1>>[BH3-]CC(=[N+]=C)C1CCC1  172  104
C=C(S)/C(Cl)=C\O>>C/C(S)=C(/Cl)C=O  89  -44
C=C([SiH3])/C=C\S>>C/C([SiH3])=C\C=S  96  -19